Addition: 6 computed examples (gas phase, no zero-point energy; relative to separate molecules; closed-shell steps only; machine-learned potential)

(reaction energy; kJ/mol)
C/C=C/N=S.O=C1NCC1Cl → C[C@H](/C=N\S)[C@]1(Cl)CNC1=O: -157 ± 9
O=CCC#CO.O=CCN1CO1 → O=CC=C=C(O)OCCN1CO1: -92 ± 4
C/C=N/COO.FC1=CCNC1 → C[C@H](NCOO)[C@@H]1CNC=C1F: -85 ± 4
C/C(O)=N/N.O=C1C=NC1 → C[C@H](O)N(N)[C@@H]1N=CC1=O: -11 ± 3
C/C=N/CC#N.O[C@H]1N[C@@H]1CCl → C[C@@H](NCC#N)O[C@H]1N[C@@H]1CCl: -49 ± 4
C=C(F)C(C)C.O=C(F)OCS → CC(C)/C(F)=C\C(O)(F)OCS: 5 ± 4